Loss of methanethiol, calculated barrier and reaction energy (electronic energies, gas phase; products apart; closed-shell steps only; machine-learned potential)

barrier, reaction energy in kcal/mol
CS[C@](S)(Br)[C@H](C)N | CC(N)C(=S)Br.CS | 36.2 ± 0.6 | 16.6 ± 0.6
CSC1NCCO1 | C1=NCCO1.CS | 38.5 ± 0.5 | 8.1 ± 0.5
CSC(O)/C=C/NC(C)=O | CC(=O)N/C=C/C=O.CS | 43.1 ± 0.7 | 9.1 ± 0.7
C=CC(O)SC | C=CC=O.CS | 46.7 ± 0.4 | 12.4 ± 0.4
CSC(O)/C=C\c1ccc(N)cc1 | CS.Nc1ccc(/C=C\C=O)cc1 | 46.8 ± 0.9 | 12.3 ± 0.9
CSC(O)/C=C\F | CS.O=C/C=C\F | 47.7 ± 0.5 | 11.8 ± 0.5
CSC(O)/C=C/F | CS.O=C/C=C/F | 47.7 ± 0.5 | 12.1 ± 0.5
CSC(O)/C=C/CCO | CS.O=C/C=C/CCO | 47.8 ± 0.6 | 11.0 ± 0.6
CSC(O)/C=C\CCO | CS.O=C/C=C\CCO | 49.9 ± 0.6 | 13.3 ± 0.6
CSC(O)/C=C\CCO | CS.O/C=C/C=C\CO | 56.4 ± 0.6 | 20.5 ± 0.6
CSC(C)CCC#N | C=CCCC#N.CS | 74.3 ± 0.6 | 25.0 ± 0.6